Easiest reactions found, calculated (gas phase, electronic energies; products apart; closed-shell steps only)

# CC1(C)C=CCOC1

| product | barrier (eV) | reaction energy (eV) |
|---|---|---|
| C=CCC(C)(C)C=O | 3.18 ± 0.01 | 0.07 ± 0.01 |
| C.CC1=CC=COC1 | 3.53 ± 0.01 | 0.63 ± 0.01 |
| C[C@]12COCC[C@H]1C2 | 3.76 ± 0.09 | 0.36 ± 0.01 |
| CC(C)(C)/C=C\C=O | 4.05 ± 0.09 | 0.10 ± 0.01 |